Calculated reactions (gas phase, electronic energies; relative to separate molecules; closed-shell steps only; ±0.8 kcal/mol)

reactant: C=C1NC1OC.CC1C=CPS1
product: CO[C@H]1N=C1C[C@H]1CPS[C@@H]1C
barrier: 24.2 kcal/mol

reactant: C=C1NC1OC.CC1C=CPS1
product: C=C1N[C@]1(OC)[C@@H]1CPS[C@H]1C
barrier: 83.6 kcal/mol

reactant: CC(C)(F)[C@H](S)[C@](C)(N)CS
product: C=C(C)[C@H](S)[C@](C)(N)CS.F
barrier: 58.2 kcal/mol

reactant: CC(C)(F)[C@H](S)[C@](C)(N)CS
product: C/C(=C/S)C(S)C(C)(C)F.N
barrier: 70.8 kcal/mol

reactant: CC(C)(F)[C@H](S)[C@](C)(N)CS
product: CC(C)(F)C=S.CC(N)CS
barrier: 74.2 kcal/mol

reactant: CC(C)(F)[C@H](S)[C@](C)(N)CS
product: C=S.C[C@H](N)[C@@H](S)C(C)(C)F
barrier: 79.9 kcal/mol

reactant: CC(C)(F)[C@H](S)[C@](C)(N)CS
product: C=C(N)C(S)C(C)(C)F.CS
barrier: 84.1 kcal/mol

reactant: CC(C)(F)[C@H](S)[C@](C)(N)CS
product: CC(=N)CS.CC(C)(F)CS
barrier: 95.0 kcal/mol

reactant: C1=C(N2NO2)C1.N/N=C1\C2=CC21
product: [C-]1=C[C@H]1C1=N[NH2+][C@@]2(N3NO3)C[C@@H]12
barrier: 7.6 kcal/mol

reactant: C1=C(N2NO2)C1.N/N=C1\C2=CC21
product: NN1C2=C3[C@H]2[C@@H]3[C@]2(N3NO3)C[C@H]12
barrier: 11.9 kcal/mol